Calculated barriers (gas phase, no zero-point energy; relative to separate molecules; closed-shell steps only; machine-learned potential)

Reactant: C=C=C(C)C=C.NC(=O)C1=CS1
Product: C=C1C(C)=CC[C@]2(C(N)=O)S[C@H]12
Barrier: 6.1 ± 0.8 kcal/mol

Reactant: C=C=C(C)C=C.NC(=O)C1=CS1
Product: C=C=C(C)C(C)NC(=O)C1=CS1
Barrier: 60.9 ± 0.8 kcal/mol


Reactant: CC/C(OC)=C(\N)Br
Product: Br.CCC(=C=N)OC
Barrier: 38.8 ± 0.7 kcal/mol

Reactant: CC/C(OC)=C(\N)Br
Product: C.C=C(OC)C(=N)Br
Barrier: 69.9 ± 0.6 kcal/mol

Reactant: CC/C(OC)=C(\N)Br
Product: CCC(=O)C(C)(N)Br
Barrier: 72.1 ± 0.6 kcal/mol

Reactant: CC/C(OC)=C(\N)Br
Product: CCC(Br)(C=N)OC
Barrier: 75.2 ± 0.6 kcal/mol

Reactant: CC/C(OC)=C(\N)Br
Product: CC.CO[C]C(=N)Br
Barrier: 97.4 ± 0.6 kcal/mol


Reactant: CC1C=C(C=O)O1
Product: C/C=C/C(=O)C=O
Barrier: 25.1 ± 0.3 kcal/mol

Reactant: CC1C=C(C=O)O1
Product: CC1=C/C(=C/O)O1
Barrier: 73.7 ± 0.3 kcal/mol

Reactant: CC1C=C(C=O)O1
Product: C#CC=O.CC=O
Barrier: 74.6 ± 0.4 kcal/mol


Reactant: CCOC/C=C/C(C)(N)S
Product: CCOC/C=C/C(C)([NH3+])[S-]
Barrier: 31.2 ± 0.7 kcal/mol

Reactant: CCOC/C=C/C(C)(N)S
Product: CCOC/C=C/C(C)=N.S
Barrier: 36.5 ± 0.7 kcal/mol

Reactant: CCOC/C=C/C(C)(N)S
Product: CCOCC[C@H]1S[C@]1(C)N
Barrier: 65.7 ± 2.1 kcal/mol

Reactant: CCOC/C=C/C(C)(N)S
Product: C=CCOCC.CC(N)=S
Barrier: 71.8 ± 0.7 kcal/mol

Reactant: CCOC/C=C/C(C)(N)S
Product: CCOC/C=[C-]/C(C)([NH3+])S
Barrier: 72.6 ± 0.7 kcal/mol

Reactant: CCOC/C=C/C(C)(N)S
Product: C[C@](N)(S)C[C@H]1CCOC1
Barrier: 94.7 ± 0.7 kcal/mol

Reactant: CCOC/C=C/C(C)(N)S
Product: C=CCOCC.CC(=N)S
Barrier: 95.3 ± 0.7 kcal/mol


Reactant: C=C[C@]1(O)C[C@H]1C
Product: C=CC/C(O)=C\C
Barrier: 50.5 ± 0.3 kcal/mol

Reactant: C=C[C@]1(O)C[C@H]1C
Product: C=CC(O)=C(C)C
Barrier: 59.6 ± 0.3 kcal/mol

Reactant: C=C[C@]1(O)C[C@H]1C
Product: C=CC(=O)CCC
Barrier: 69.9 ± 0.3 kcal/mol

Reactant: C=C[C@]1(O)C[C@H]1C
Product: C=CC(=O)C(C)C
Barrier: 71.2 ± 0.3 kcal/mol

Reactant: C=C[C@]1(O)C[C@H]1C
Product: C[C@@H]1C[C@]12O[C@H]2C
Barrier: 73.9 ± 0.3 kcal/mol

Reactant: C=C[C@]1(O)C[C@H]1C
Product: C=C=C1CC1C.O
Barrier: 87.1 ± 0.3 kcal/mol


Reactant: CB1C=CC=C=N1
Product: C=B/C=C\C=C=N
Barrier: 60.2 ± 0.5 kcal/mol

Reactant: CB1C=CC=C=N1
Product: C=BC/C=C\C#N
Barrier: 76.9 ± 0.6 kcal/mol


Reactant: CC(=C=O)C(O)CO
Product: CC1=C(O)OCC1O
Barrier: 41.8 ± 0.3 kcal/mol

Reactant: CC(=C=O)C(O)CO
Product: C[C@H]1C(=O)OC[C@@H]1O
Barrier: 47.5 ± 0.3 kcal/mol

Reactant: CC(=C=O)C(O)CO
Product: C/C(=C/CO)C(=O)O
Barrier: 48.1 ± 0.3 kcal/mol

Reactant: CC(=C=O)C(O)CO
Product: C[C@H]1C(=O)OC[C@H]1O
Barrier: 48.1 ± 0.3 kcal/mol

Reactant: CC(=C=O)C(O)CO
Product: CC#CO.O=CCO
Barrier: 51.0 ± 0.3 kcal/mol

Reactant: CC(=C=O)C(O)CO
Product: CC=C=O.O=CCO
Barrier: 56.7 ± 0.3 kcal/mol


Reactant: CC#C[C@H](SN)[C@H](C)O
Product: CC=C=CC(C)O.N=S
Barrier: 45.4 ± 0.6 kcal/mol

Reactant: CC#C[C@H](SN)[C@H](C)O
Product: CC=C=CSN.CC=O
Barrier: 50.8 ± 0.6 kcal/mol

Reactant: CC#C[C@H](SN)[C@H](C)O
Product: CC#CC(=S)C(C)O.N
Barrier: 53.4 ± 0.6 kcal/mol

Reactant: CC#C[C@H](SN)[C@H](C)O
Product: CC#C/C(=C\C)SN.O
Barrier: 65.7 ± 0.6 kcal/mol

Reactant: CC#C[C@H](SN)[C@H](C)O
Product: C=CC(C#CC)SN.O
Barrier: 73.6 ± 0.6 kcal/mol